Calculated relative energies of isomers, eV (gas phase, no zero-point energy; best shapes found; ±0.03 eV)

| isomer | energy |
|---|---|
| CC[C@@H]1C(=O)OC[C@]1(C)Br | 0.00 |
| CCC1=C(O)OCC1(C)Br | 0.85 |
| CC[C@H](C=O)[C@@](C)(Br)C=O | 1.06 |
| CCC(=C=O)C(C)(Br)CO | 1.34 |